Isomers, calculated energies in kJ/mol (electronic energies, gas phase; best shapes found; ±1.5 kJ/mol)

CC1=CC(=O)CC(C)O1 < C=CCC(=O)CC(C)=O < C=C1CC(=O)CCCO1 < C=CC/C(O)=C\C(C)=O < C=CCC(=O)CC(=C)O
0, 58, 73, 80, 100